Calculated barriers (electronic energies, gas phase; closed-shell steps only; from a machine-learned potential)

reaction, barrier (kcal/mol)
CCC1=CC(O)NC1>>CC/C(=C/C=O)CN,39.8 ± 0.6
CCC1=CC(O)NC1>>CCC1=CC=NC1.O,45.4 ± 0.6
CCC1=CC(O)NC1>>C=C(CC)CNC=O,78.2 ± 0.6
CCC1=CC(O)NC1>>CC[C@H]1CN[C@@H]2O[C@H]12,78.5 ± 0.6
CCC1=CC(O)NC1>>C=C(CC)C/N=C\O,88.5 ± 0.6
CC1=N/C(=C(\C)S)C1>>C=C(C)N=C=C(C)S,43.1 ± 0.6
CC1=N/C(=C(\C)S)C1>>CC([S-])=C=[N+]=C(C)C,67.1 ± 0.6
CC1=N/C(=C(\C)S)C1>>C=C=C(C)S.CC#N,69.5 ± 2.1
CC1=N/C(=C(\C)S)C1>>C/C(S)=C1/CC2CN12,70.9 ± 2.1
CC1=N/C(=C(\C)S)C1>>C=C(C)C(C)(S)C#N,95.4 ± 0.6
CC1=N/C(=C(\C)S)C1>>C.CC1=NC(=C=S)C1,103.2 ± 0.6
C[C@H]1O[C@]12CN=C(OCF)C2>>CC(O)C1=CC(OCF)=NC1,58.3 ± 0.8
C[C@H]1O[C@]12CN=C(OCF)C2>>CC(=O)C1CN=C(OCF)C1,62.2 ± 2.2
SC=C=C1[SiH2]NOCS1>>N[SiH]1OCSC1=C=CS,44.4 ± 0.6
SC=C=C1[SiH2]NOCS1>>S=C/C=C1\[SiH2]NOCS1,46.2 ± 0.6
SC=C=C1[SiH2]NOCS1>>C=[S+]C(=C=CS)[SiH2]N[O-],51.2 ± 2.1
SC=C=C1[SiH2]NOCS1>>C1=C(C2[SiH2]NOCS2)S1,55.4 ± 0.6
SC=C=C1[SiH2]NOCS1>>N[SiH2]C(=C=CS)SC=O,56.4 ± 2.1
SC=C=C1[SiH2]NOCS1>>[SiH3]NOCSC#CC=S,65.7 ± 0.6